Lowest calculated barriers found (gas phase, no zero-point energy; reactants and products apart; closed-shell steps only)

**C/C=C1\CCC(C)SC1**
1. C=C(CC)CCC(C)=S; barrier 2.38 ± 0.03 eV, ΔE = 0.69 ± 0.03 eV

**COC[NH2+]/C=C/N(C)C**
1. COCC(N)C=[N+](C)C; barrier 1.85 ± 0.03 eV, ΔE = -0.48 ± 0.03 eV

**C=CC(=C)S.CNC/C=C/Cl**
1. CNC[C@H]1CC(S)=CC[C@@H]1Cl; barrier 0.86 ± 0.03 eV, ΔE = -2.10 ± 0.03 eV
2. C=CC(=S)CC(Cl)CCNC; barrier 1.05 ± 0.03 eV, ΔE = -1.26 ± 0.03 eV
3. CNC[C@H]1CC=C(S)C[C@@H]1Cl; barrier 1.12 ± 0.03 eV, ΔE = -2.09 ± 0.03 eV

**C=C=CC(F)(CO)NCCC**
1. CCCNC1(F)C=C(C)OC1; barrier 2.49 ± 0.03 eV, ΔE = -1.32 ± 0.03 eV
2. C=C=C/C(=C\O)NCCC.F; barrier 3.28 ± 0.03 eV, ΔE = 0.55 ± 0.03 eV

**COC(=O)S**
1. COC(O)=S; barrier 1.52 ± 0.02 eV, ΔE = 0.23 ± 0.02 eV
2. CO.O=C=S; barrier 1.74 ± 0.02 eV, ΔE = 0.07 ± 0.02 eV
3. CS.O=C=O; barrier 3.26 ± 0.02 eV, ΔE = -0.61 ± 0.02 eV

**CB(O)CBr.FC#CC1C=C1**
1. CB(CBr)O/C(F)=C/C1C=C1; barrier 2.17 ± 0.03 eV, ΔE = -1.95 ± 0.03 eV
2. CB(CBr)O[C@H]1C[C@@H]1C#CF; barrier 2.19 ± 0.03 eV, ΔE = -1.56 ± 0.03 eV

**CC/C=C(\S)NCS**
1. CCC/C(S)=[NH+]\C[S-]; barrier 1.14 ± 0.02 eV, ΔE = 0.79 ± 0.02 eV
2. CC/C=C(\[S-])[NH2+]CS; barrier 1.36 ± 0.02 eV, ΔE = 0.72 ± 0.02 eV
3. CCC/C(S)=[NH+]/C[S-]; barrier 1.40 ± 0.02 eV, ΔE = 0.75 ± 0.02 eV
4. CC/C=C(\S)[NH2+]C[S-]; barrier 1.62 ± 0.02 eV, ΔE = 1.23 ± 0.02 eV
5. CCCC(=S)NCS; barrier 2.00 ± 0.02 eV, ΔE = -0.81 ± 0.02 eV
6. C.C=CC(=S)NCS; barrier 2.59 ± 0.02 eV, ΔE = 0.09 ± 0.02 eV

**CC1=C2SC12.O=C=C=NO**
1. CC1=CSC12C(=O)/C2=N/O; barrier -0.11 ± 0.03 eV, ΔE = -2.75 ± 0.03 eV